Calculated reaction path (electronic energies, gas phase; machine-learned potential, ±0.5 kcal/mol)

C=NSC(C)(NO)SC → CN=S.CS/C(C)=N/O

Start (Å)
C -0.1 -1.4 -2.9
N -0.1 -1.2 -1.6
S 0.6 0.3 -1.1
C 0.3 0.0 0.7
C 1.0 1.2 1.4
N 0.7 -1.2 1.2
O 2.1 -1.4 1.0
S -1.5 0.0 1.1
C -2.2 1.3 0.1
H -0.5 -2.4 -3.2
H 0.2 -0.7 -3.7
H 2.1 1.2 1.1
H 0.6 2.1 1.1
H 0.9 1.1 2.4
H 0.3 -1.9 0.5
H 2.4 -1.6 1.9
H -3.2 1.4 0.4
H -2.1 1.0 -1.0
H -1.6 2.2 0.2

Saddle point (Å), 43.3 kcal/mol above the start
C 0.1 -1.9 -1.8
N -0.6 -0.7 -2.0
S 0.2 0.7 -1.9
C 0.2 0.0 0.7
C 1.0 1.3 1.1
N 0.8 -1.1 0.6
O 2.2 -1.1 0.5
S -1.5 -0.1 1.0
C -2.2 1.4 0.5
H -0.4 -2.8 -2.0
H 1.2 -1.9 -2.1
H 1.9 1.3 0.5
H 0.4 2.2 0.9
H 1.2 1.3 2.1
H 0.3 -1.7 -0.5
H 2.4 -2.0 0.8
H -3.3 1.3 0.5
H -1.9 1.6 -0.6
H -1.9 2.3 1.1

Product (Å), 19.0 kcal/mol from the start
C -0.1 -1.5 -2.0
N 0.2 -0.1 -1.9
S 1.7 0.3 -2.2
C 0.4 0.0 1.2
C 0.7 1.5 1.2
N 1.2 -0.9 0.9
O 2.5 -0.4 0.8
S -1.2 -0.6 1.5
C -2.3 0.5 0.6
H -1.0 -1.5 -2.7
H 0.7 -2.1 -2.5
H 1.4 1.7 0.4
H -0.2 2.1 1.0
H 1.1 1.7 2.2
H -0.4 -1.8 -1.0
H 3.1 -1.1 0.6
H -3.3 0.1 0.6
H -1.9 0.6 -0.4
H -2.4 1.5 1.1

Bond lengths, start to saddle to product (Å; atoms in order): S3–C4 1.83, 2.71, 3.63; N6–H15 1.02, 1.29, 2.74; C1–H15 3.48, 1.38, 1.09


C=C(C)[C@@H]1OCC[C@]1(O)OC → COC(=O)CCOC=C(C)C

Start (Å)
C 0.8 -0.7 2.6
C 1.0 -0.1 1.5
C 1.5 1.3 1.4
C 0.7 -0.7 0.2
O 1.6 -0.3 -0.8
C 0.9 -0.4 -2.1
C -0.5 -0.9 -1.8
C -0.7 -0.5 -0.4
O -1.7 -1.3 0.2
O -1.0 0.9 -0.3
C -2.2 1.3 -0.8
H 0.5 -1.7 2.6
H 0.9 -0.2 3.6
H 2.5 1.4 1.0
H 0.9 2.0 0.9
H 1.6 1.7 2.4
H 0.8 -1.8 0.3
H 1.5 -1.0 -2.8
H 0.8 0.7 -2.5
H -0.5 -2.0 -1.8
H -1.2 -0.6 -2.5
H -1.6 -1.0 1.2
H -2.3 2.3 -0.5
H -2.1 1.3 -1.9
H -3.0 0.7 -0.5

Saddle point (Å), 38.6 kcal/mol above the start
C 0.2 -0.9 2.3
C 1.0 -0.2 1.4
C 1.4 1.2 1.5
C 1.0 -0.7 0.1
O 1.7 -0.2 -1.0
C 1.0 -0.3 -2.2
C -0.4 -0.9 -1.8
C -0.7 -0.4 -0.4
O -1.5 -1.1 0.4
O -0.8 1.0 -0.4
C -2.1 1.4 -0.7
H 0.4 -1.9 2.4
H 0.1 -0.4 3.3
H 2.5 1.3 1.2
H 0.9 1.9 0.9
H 1.3 1.6 2.6
H 0.9 -1.8 0.1
H 1.5 -1.0 -2.9
H 0.9 0.6 -2.6
H -0.4 -2.0 -1.8
H -1.2 -0.6 -2.5
H -0.8 -0.9 1.6
H -2.1 2.5 -0.5
H -2.5 1.2 -1.7
H -2.8 1.0 0.1

Product (Å), -12.1 kcal/mol from the start
C 1.3 -1.7 2.7
C 1.1 -0.7 1.6
C 0.4 0.6 2.1
C 1.4 -0.8 0.4
O 1.3 0.1 -0.6
C 0.9 -0.4 -1.8
C -0.6 -0.8 -1.8
C -1.5 0.3 -1.3
O -2.3 0.2 -0.4
O -1.3 1.4 -2.1
C -2.1 2.5 -1.7
H 1.8 -2.6 2.2
H 2.0 -1.3 3.5
H 1.1 1.1 2.8
H 0.2 1.3 1.3
H -0.5 0.4 2.6
H 1.9 -1.8 0.0
H 1.5 -1.2 -2.1
H 1.0 0.4 -2.6
H -0.7 -1.7 -1.1
H -0.9 -1.1 -2.8
H 0.4 -2.0 3.1
H -1.9 3.3 -2.4
H -3.2 2.2 -1.8
H -1.9 2.8 -0.7

Bond lengths, start to saddle to product (Å; atoms in order): C4–C8 1.54, 1.75, 3.56; O9–H22 0.96, 1.42, 4.95; C1–H22 2.83, 1.26, 1.09


CSC1=C(O)C1=O → CSC(=C=O)C=O

Start (Å)
C 2.0 0.9 -0.3
S 1.4 -0.3 0.8
C -0.2 -0.4 0.3
C -1.4 -0.9 0.4
O -2.1 -1.8 1.1
C -1.3 0.1 -0.6
O -1.6 0.8 -1.5
H 1.9 0.6 -1.3
H 3.1 1.0 -0.1
H 1.6 1.9 -0.1
H -3.0 -1.8 0.8

Saddle point (Å), 63.2 kcal/mol above the start
C 1.9 1.1 -0.2
S 1.4 -0.5 0.6
C -0.3 -0.5 0.2
C -1.5 -1.0 0.6
O -2.0 -1.7 1.6
C -1.0 -0.2 -0.9
O -1.4 0.3 -1.9
H 1.6 1.0 -1.3
H 2.9 1.2 -0.0
H 1.3 1.9 0.3
H -2.7 -1.2 0.6

Product (Å), -26.9 kcal/mol from the start
C 1.6 0.8 0.4
S 1.2 -0.8 -0.1
C -0.5 -0.6 -0.4
C -1.5 -0.5 0.6
O -1.2 -0.4 1.8
C -0.8 -0.6 -1.7
O -1.1 -0.6 -2.8
H 1.5 1.6 -0.4
H 2.7 0.8 0.7
H 1.0 1.1 1.3
H -2.5 -0.4 0.2

Bond lengths, start to saddle to product (Å; atoms in order): C4–C6 1.42, 1.80, 2.42; O5–H11 0.96, 1.27, 2.02; C4–H11 1.87, 1.22, 1.10